Loss of hydrogen cyanide: 11 computed examples (gas phase, no zero-point energy; products apart; closed-shell steps only; from a machine-learned potential, ±0.7 kcal/mol)

(barrier, reaction energy; kcal/mol)
CN1COC1(C=N)C(F)=S>>C#N.CN1CO/C1=C(\F)S  35.2  14.2
OCS/N=C\F>>C#N.OCSF  76.5  20.1
C=NS/C(C)=N/SC(C)C>>C#N.CC(=S)NSC(C)C  38.3  -9.1
B[C@@H](C)[C@@H](O)N(C=N)CF>>B[C@@H](C)[C@@H](O)NCF.C#N  76.7  15.8
C=NC(C#CN)(CC)CC>>C#N.CCC(=C=CN)CC  41.3  -0.5
C=C=C=NC(=S)C(C)(C)N=C>>C#N.C=C=C=NC(S)=C(C)C  35.5  1.6
CC1([SiH2]NO)C=N1>>C#N.C=C[SiH2]NO  62.4  -12.6
C=C=C(C=O)N=C>>C#N.CC#CC=O  45.2  2.7
C=NO/C(=N\C)OC=O>>C#N.CNC(=O)OC=O  26.4  -53.0
C=NCC(=C)OCC>>C#N.C=C(C)OCC  47.7  -1.7
C=NC(O)(F)C(=O)CCO>>C#N.OCC/C(O)=C(\O)F  59.7  23.1